Lowest calculated barriers found (gas phase, no zero-point energy; reactants and products apart; closed-shell steps only; from a machine-learned potential)

Reactions of C=C1CC/C1=N\N
  C=C([C]N=N)CC   barrier 296 ± 2 kJ/mol; ΔE = 66 ± 2 kJ/mol
  CC1=C(N=N)CC1   barrier 316 ± 2 kJ/mol; ΔE = 15 ± 2 kJ/mol
  C#CCC/C=N\N   barrier 370 ± 9 kJ/mol; ΔE = 52 ± 2 kJ/mol
  C#C/C(CC)=N/N   barrier 459 ± 2 kJ/mol; ΔE = 42 ± 2 kJ/mol

* * *

Reactions of C/N=C/C(F)(F)F.Cl
  CNC(Cl)C(F)(F)F   barrier 78 ± 2 kJ/mol; ΔE = -71 ± 2 kJ/mol
  CCl.N=CC(F)(F)F   barrier 275 ± 2 kJ/mol; ΔE = 10 ± 2 kJ/mol
  CN(Cl)CC(F)(F)F   barrier 276 ± 9 kJ/mol; ΔE = 43 ± 2 kJ/mol
  C/N=C(\Cl)C(F)(F)F.[H][H]   barrier 316 ± 2 kJ/mol; ΔE = 68 ± 2 kJ/mol

* * *

Reactions of CSC(O)(CO)CBr
  CSCC(O)(Br)CO   barrier 196 ± 3 kJ/mol; ΔE = -8 ± 2 kJ/mol
  CS.O=C(CO)CBr   barrier 206 ± 2 kJ/mol; ΔE = 61 ± 2 kJ/mol
  Br.CSC(=O)CCO   barrier 236 ± 3 kJ/mol; ΔE = -2 ± 3 kJ/mol
  CS.O/C=C(\O)CBr   barrier 290 ± 2 kJ/mol; ΔE = 81 ± 2 kJ/mol
  CS.O/C=C(/O)CBr   barrier 291 ± 9 kJ/mol; ΔE = 102 ± 2 kJ/mol
  CS/C(=C/Br)CO.O   barrier 295 ± 2 kJ/mol; ΔE = 78 ± 2 kJ/mol
  CS/C(=C\O)CBr.O   barrier 326 ± 2 kJ/mol; ΔE = 36 ± 2 kJ/mol
  COCC(O)(S)CBr   barrier 338 ± 2 kJ/mol; ΔE = 45 ± 2 kJ/mol
  C=O.CSC(O)CBr   barrier 403 ± 2 kJ/mol; ΔE = 96 ± 2 kJ/mol